Calculated reactions (gas phase, no zero-point energy; relative to separate molecules; closed-shell steps only; from a machine-learned potential)

Start: CC1=CCC(S)(C(C)C)C1

| product | barrier (kcal/mol) |
|---|---|
| C/C=C(/C)CC(=S)C(C)C | 74.1 ± 0.7 |
| CC1=CCC(=S)C1.CCC | 76.8 ± 0.7 |

---

Start: O=c1ccs[nH]1

| product | barrier (kcal/mol) |
|---|---|
| Oc1ccsn1 | 42.0 ± 0.4 |
| O=C1C[C]SN1 | 66.3 ± 0.5 |
| [O-]C1=CC=[SH]#[N+]1 | 68.5 ± 0.4 |
| [O-]C1=N[S+]=CC1 | 69.0 ± 0.5 |
| OC1=C=CSN1 | 73.0 ± 0.4 |
| O=C1NC1C=S | 74.7 ± 2.1 |

---

Start: CONC#C[C@@H]1[C@H](N)SN1C

| product | barrier (kcal/mol) |
|---|---|
| C=O.CN1S[C@@H](N)[C@H]1C=C=N | 24.8 ± 0.8 |
| CONC#CC(C=N)N(C)S | 31.1 ± 0.8 |
| C=NSC(N)C=C=CNOC | 44.0 ± 0.8 |
| C=N[C@H](C#CNOC)[C@H](N)S | 47.3 ± 2.1 |

---

Start: C=C(CC)C(=C)SCN

| product | barrier (kcal/mol) |
|---|---|
| C=C(CC)C(C)=S.C=N | 37.6 ± 0.6 |
| CCC1=C(SCN)CC1 | 44.2 ± 0.6 |
| C=C(S)C(=C)CC.C=N | 44.4 ± 0.6 |
| C=C=C(C)CC.NC=S | 49.7 ± 0.6 |
| C=C1SCNCC1CC | 58.9 ± 0.6 |

---

Start: C=C(OCC)OC(C)C

| product | barrier (kcal/mol) |
|---|---|
| C=CC.CCOC(C)=O | 39.0 ± 0.4 |
| C=C.CC(=O)OC(C)C | 40.4 ± 0.4 |
| C=C.C=C(O)OC(C)C | 70.5 ± 0.4 |

---

Start: CC(C)C1(C)CCC(=C=N)N1

| product | barrier (kcal/mol) |
|---|---|
| CC(C)C1(C)CCC(C=N)=N1 | 46.3 ± 0.8 |
| C=C(CCC(=N)C=N)C(C)C | 56.7 ± 0.8 |
| C.CC(C)C1=CCC(=C=N)N1 | 99.9 ± 0.8 |

---

Start: C#COC1=C=NC=CC1

| product | barrier (kcal/mol) |
|---|---|
| [C-]1=CC2=NC=CCC2=[O+]1 | 10.2 ± 0.6 |
| C#COC#C/N=C\C=C | 39.0 ± 0.6 |
| [C-]#[N+]/C=C\C=C\OC#C | 44.1 ± 0.6 |

---

Start: C=C(N)N(CCCC)OC

| product | barrier (kcal/mol) |
|---|---|
| C=O.CCCC/N=C(/C)N | 33.6 ± 0.8 |
| CCCCN1CC1(N)OC | 53.4 ± 2.1 |

---

Start: CCOC[C@@H]1O[C@@H]2N[C@H]12

| product | barrier (kcal/mol) |
|---|---|
| CCOC/C=C\NC=O | 40.4 ± 2.1 |
| CCOCC1[CH-][NH+]=CO1 | 40.5 ± 2.1 |
| CCOC[C@H](O)[C@@H]1C=N1 | 51.6 ± 0.6 |

---

Start: CCCO/C=N/O

| product | barrier (kcal/mol) |
|---|---|
| CCCN(O)C=O | 58.6 ± 0.5 |
| C=CC.O/C=N/O | 68.3 ± 0.5 |
| CCCOCN=O | 80.6 ± 0.5 |

---

Start: FC1=COCO1.N#CC1CC1

| product | barrier (kcal/mol) |
|---|---|
| FC1(N=C=C2CC2)COCO1 | 47.2 ± 0.9 |
| F[C@@H]1OCO[C@H]1N=C=C1CC1 | 50.0 ± 1.0 |
| F[C@@]12N=C=CCC[C@@H]1OCO2 | 65.0 ± 0.8 |

---

Start: C=C1OC(O)(Cl)C(C)=C1C

| product | barrier (kcal/mol) |
|---|---|
| C=C1OC(=O)C(C)=C1C.Cl | 15.0 ± 0.7 |
| C=C1OC(O)=C(C)C1(C)Cl | 26.7 ± 0.7 |
| Cc1c(O)oc(CCl)c1C | 30.9 ± 0.7 |
| CC(=O)/C(C)=C(/C)C(=O)Cl | 58.1 ± 0.7 |
| Cc1c(Cl)oc(CO)c1C | 86.7 ± 0.7 |